Computed reactions, easiest found (gas phase, electronic energies; reactants and products apart; closed-shell steps only; ±3 kJ/mol)

From F[C@@]1(Cl)OC[C@H]2C[C@H]21
1. FC1=CCC(Cl)CO1; barrier 259 kJ/mol, reaction energy -23 kJ/mol
2. O=C(F)[C@@H]1C[C@@H]1CCl; barrier 261 kJ/mol, reaction energy -50 kJ/mol
3. ClC1=C2CC2CO1.F; barrier 319 kJ/mol, reaction energy 244 kJ/mol  (loss of hydrogen fluoride)
4. C[C@@H]1C=CO[C@@]1(F)Cl; barrier 349 kJ/mol, reaction energy -23 kJ/mol
5. FCC1C=C(Cl)OC1; barrier 360 kJ/mol, reaction energy 16 kJ/mol


From CC(S)O[SiH3].O=C(Cl)CO
1. Cl.O=C(CO)CC(S)O[SiH3]; barrier 252 kJ/mol, reaction energy -2 kJ/mol


From C[C@@H](C#N)[C@](C)(O)C[SiH3]
1. CC(=O)C[SiH3].CC=C=N; barrier 216 kJ/mol, reaction energy 153 kJ/mol
2. C/C(C#N)=C(/C)C[SiH3].O; barrier 276 kJ/mol, reaction energy 42 kJ/mol  (loss of water)
3. C/C(=C\[SiH3])C(C)C#N.O; barrier 280 kJ/mol, reaction energy 67 kJ/mol  (loss of water)
4. C=C(O)C[SiH3].CC=C=N; barrier 293 kJ/mol, reaction energy 205 kJ/mol
5. C=C(C[SiH3])C(C)C#N.O; barrier 298 kJ/mol, reaction energy 69 kJ/mol  (loss of water)
6. CC(=O)C[SiH3].CCC#N; barrier 351 kJ/mol, reaction energy 38 kJ/mol
7. CC(=O)C(C)C#N.C[SiH3]; barrier 355 kJ/mol, reaction energy 43 kJ/mol